Calculated start, saddle point and product (gas phase, no zero-point energy; ±0.03 eV)

C=N/N=C(/ON)[C@@H]1CC[C@H]1N → C=NN/C(=C/CCC=N)ON

23
reactant, positions in Å
C -2.350 -1.499 -2.170
N -1.609 -1.164 -1.187
N -1.667 0.215 -0.939
C -0.840 0.591 -0.032
O -0.766 1.897 0.293
N -1.643 2.774 -0.432
C 0.173 -0.217 0.693
C 0.709 0.223 2.071
C 2.103 -0.279 1.634
C 1.649 -0.126 0.175
N 2.177 -1.044 -0.797
H -2.934 -0.770 -2.725
H -2.380 -2.546 -2.438
H -1.681 2.376 -1.369
H -2.565 2.569 -0.049
H -0.137 -1.259 0.696
H 0.690 1.305 2.176
H 0.253 -0.238 2.943
H 2.982 0.275 1.950
H 2.233 -1.335 1.874
H 1.835 0.895 -0.163
H 1.807 -0.852 -1.718
H 1.917 -1.994 -0.565

23
transition state, 2.23 eV above the reactant
C -1.492 -1.850 -2.254
N -1.519 -1.277 -1.113
N -1.018 0.026 -1.119
C -0.835 0.520 0.152
O -0.763 1.888 0.239
N -1.670 2.589 -0.628
C -0.312 -0.228 1.163
C 0.655 0.186 2.247
C 1.945 -0.267 1.524
C 1.593 0.196 0.127
N 1.491 -0.439 -1.018
H -1.115 -1.356 -3.148
H -1.876 -2.858 -2.314
H -1.688 2.026 -1.476
H -2.581 2.452 -0.195
H -0.330 -1.291 0.954
H 0.655 1.266 2.386
H 0.498 -0.295 3.210
H 2.869 0.183 1.890
H 2.041 -1.353 1.559
H 1.461 1.273 0.057
H 0.349 -0.151 -1.401
H 1.599 -1.444 -0.920

23
product, 0.48 eV relative to the reactant
C -2.403 -1.963 -2.261
N -2.096 -1.365 -1.178
N -1.559 -0.113 -1.301
C -0.713 0.319 -0.267
O -0.365 1.635 -0.433
N -1.487 2.523 -0.236
C -0.260 -0.406 0.755
C 0.595 0.164 1.843
C 2.082 -0.174 1.638
C 2.606 0.417 0.362
N 3.082 -0.213 -0.636
H -2.220 -1.537 -3.248
H -2.874 -2.930 -2.181
H -2.233 2.138 -0.810
H -1.771 2.361 0.728
H -0.487 -1.463 0.757
H 0.482 1.248 1.874
H 0.279 -0.228 2.810
H 2.655 0.228 2.477
H 2.225 -1.256 1.621
H 2.548 1.502 0.281
H -1.202 0.125 -2.221
H 3.069 -1.216 -0.450

Changing bonds at start, saddle and product (Å; atoms numbered as listed): C7–C10 1.57, 2.21, 3.01; N11–H22 1.01, 1.24, 4.58; N3–H22 3.72, 1.41, 1.02